Isomers by computed energy, kcal/mol (electronic energies, gas phase; best shapes found; from a machine-learned potential)

isomer,energy
C=C/C(C#CBr)=C/C,0.0
C=CC(=C=CBr)C=C,0.1 ± 0.6
CC1CC=C1C#CBr,9.9 ± 0.6

isomer,energy
CC(C)=N,0.0
C=C(C)N,3.8 ± 0.3
C=C([CH2-])[NH3+],68.1 ± 0.3
[CH-]=C(C)[NH3+],75.3 ± 0.3

isomer,energy
CC(C)=C/C(C)=C\Cl,0.0
C=C(C=C(C)C)CCl,0.7 ± 0.6
C=C(C)/C=C(\C)CCl,0.8 ± 0.6
CC1=CC(C)(CCl)C1,6.0 ± 0.6
C=C(C)[C@@H]1C[C@H]1CCl,8.5 ± 0.6
C=C(CCl)[C@@H]1C[C@H]1C,9.6 ± 0.6

isomer,energy
CC1=C[C@@H]2C[C@@H]2C1(C)C,0.0
C=C(C)/C(C)=C\C1CC1,18.6 ± 0.4
CC1=C(C)C(C2CC2)C1,23.2 ± 0.4
CC(C)=C(C)C=C1CC1,27.6 ± 0.4